Computed reactions and their energies (electronic energies, gas phase; products apart; ±0.6 kcal/mol)

O[C@H](S)C1=CC[C@H]1CCl

| product | reaction energy (kcal/mol) | kind |
|---|---|---|
| C=C/C(=C/CCl)C(O)S | -5.7 | ring opening |
| O.S=CC1=CCC1CCl | 6.9 | loss of water |
| O=CC1=CCC1CCl.S | 9.4 | loss of hydrogen sulfide |
| O[C@H](S)C1=CC[C@@H](Cl)C1 | -24.9 |  |
| O/C=C1\C=CC1CCl.S | 20.6 | loss of hydrogen sulfide |
| C=C1CC=C1C(O)S.Cl | 18.3 | loss of hydrogen chloride |
| ClCC1C=CC1.OC=S | 13.1 |  |